Computed reactions, easiest found (electronic energies, gas phase; reactants and products apart)

reactant: C[C@@H]1P(F)[C@]1(Br)C#N
product: CC(Br)/C(C#N)=P/F
barrier: 44.2 ± 2.1 kcal/mol
reaction energy: -5.8 ± 0.6 kcal/mol

reactant: C[C@@H]1P(F)[C@]1(Br)C#N
product: C=CC(Br)(C#N)PF
barrier: 49.2 ± 0.6 kcal/mol
reaction energy: 6.0 ± 0.6 kcal/mol

reactant: C[C@@H]1P(F)[C@]1(Br)C#N
product: C=CP(F)C(Br)=C=N
barrier: 51.9 ± 0.6 kcal/mol
reaction energy: 22.1 ± 0.6 kcal/mol

reactant: C[C@@H]1P(F)[C@]1(Br)C#N
product: C[C@@H]1P(Br)[C@@]1(F)C#N
barrier: 65.8 ± 0.6 kcal/mol
reaction energy: 8.7 ± 0.6 kcal/mol

reactant: C[C@@H]1P(F)[C@]1(Br)C#N
product: CC1=PC1(Br)C#N.F
barrier: 70.6 ± 0.6 kcal/mol
reaction energy: 37.5 ± 0.6 kcal/mol

reactant: CN1NN[C@@H]2CC[C@@H](O2)S1
product: C/N=N/N[C@@H]1CC[C@H](S)O1
barrier: 35.2 ± 0.7 kcal/mol
reaction energy: -16.0 ± 0.7 kcal/mol

reactant: CN1NN[C@@H]2CC[C@@H](O2)S1
product: CN1N/N=C\CCC(O)S1
barrier: 55.7 ± 0.8 kcal/mol
reaction energy: 5.1 ± 0.7 kcal/mol

reactant: CN1NN[C@@H]2CC[C@@H](O2)S1
product: CN(S)NNC1CC=CO1
barrier: 60.9 ± 0.7 kcal/mol
reaction energy: 11.8 ± 0.7 kcal/mol

reactant: COC#N.O=C(F)C(O)F
product: COC(=N)OC(F)C(=O)F
barrier: 40.1 ± 0.7 kcal/mol
reaction energy: -20.6 ± 0.7 kcal/mol

reactant: COC#N.O=C(F)C(O)F
product: COC(=N)O/C(F)=C(\O)F
barrier: 46.0 ± 0.7 kcal/mol
reaction energy: 7.8 ± 0.7 kcal/mol

reactant: COC#N.O=C(F)C(O)F
product: CO[C@@](F)(N=C=O)[C@@H](O)F
barrier: 58.3 ± 0.7 kcal/mol
reaction energy: -30.4 ± 0.7 kcal/mol

reactant: FCO/C=N/C=S
product: O=CN(C=S)CF
barrier: 51.5 ± 0.5 kcal/mol
reaction energy: -21.3 ± 0.5 kcal/mol

reactant: CO[C@@H]1C(=C=O)N=C[C@@H]1C=O
product: CO/C=C1/N=CC=COC1=O
barrier: 38.6 ± 0.8 kcal/mol
reaction energy: -4.9 ± 0.8 kcal/mol

reactant: CO[C@@H]1C(=C=O)N=C[C@@H]1C=O
product: C=O.O=CC1=CC(C=O)C=N1
barrier: 49.1 ± 0.8 kcal/mol
reaction energy: 6.3 ± 0.8 kcal/mol

reactant: CO[C@@H]1C(=C=O)N=C[C@@H]1C=O
product: COC1C(C=O)=CN=C1C=O
barrier: 69.2 ± 0.8 kcal/mol
reaction energy: -4.7 ± 0.8 kcal/mol

reactant: C=CCC1(C)NO1
product: C=CCNC(C)=O
barrier: 39.9 ± 2.1 kcal/mol
reaction energy: -60.2 ± 0.5 kcal/mol

reactant: C=CCC1(C)NO1
product: C=CCOC(C)=N
barrier: 44.0 ± 0.5 kcal/mol
reaction energy: -44.1 ± 0.5 kcal/mol

reactant: C=CCC1(C)NO1
product: C=CCC(=C)NO
barrier: 64.6 ± 0.5 kcal/mol
reaction energy: -2.4 ± 0.5 kcal/mol

reactant: C=CCC1(C)NO1
product: C=C/C=C(/C)NO
barrier: 68.0 ± 0.5 kcal/mol
reaction energy: -6.0 ± 0.5 kcal/mol